Loss of nitrogen, calculated (electronic energies, gas phase; products apart)

reaction energy, barrier in kJ/mol
- CC(=N)C(F)OON=N → CC(=N)C(F)[OH+][O-].N#N: -76 ± 3, 28 ± 3
- C/C(=C/CN=N)N=O → C=CC(C)N=O.N#N: -206 ± 2, 54 ± 3
- CC/C(ON=N)=C(\Br)CON → CC/C(O)=C(\Br)CON.N#N: -340 ± 3, 55 ± 9
- CC(=N)C(F)OON=N → CC(=N)C(F)OO.N#N: -284 ± 3, 68 ± 3
- N=NC(=N)C1=CCC1 → N#N.N=C=C1CCC1: -175 ± 2, 107 ± 2